Isomers by computed energy, eV (electronic energies, gas phase; best shapes found; ±0.03 eV)

isomer,energy
CC1=CC(O)=C[SiH](C)SS1,0.00
C=C(C)SS[SiH](C)C=C=O,0.21
C=C(C)SS[SiH](C)C#CO,1.56
C[Si]1=C=C(O)C(C)(C)SS1,1.62

isomer,energy
C=CC(=C)CB(C)N,0.00
CB(N)CC1=CCC1,0.42
NB1CC2(CCC2)C1,0.75
CB1C[C@@H]2CC[C@H]2N1,0.96